Isomers by computed energy, eV (gas phase, electronic energies; best shapes found; from a machine-learned potential, ±0.02 eV)

CC[C@@]12C[C@@H](CO1)N2N  0.00
C/C=C1\CC(CO)N1N  0.15
CCC12C[C-](CO1)N2[NH3+]  3.30

---

CC1CSCOC1=O  0.00
O=C1CCCSCO1  0.04
C=CC(=O)OCSC  0.64
OC1=CCCSCO1  0.99
CSCOC1=CCO1  2.46
C=C=C(O)OCSC  2.61

---

NC(=O)C1COCSC1  0.00
C=C(CSCO)C(N)=O  0.46
C=C(CSC=O)C(N)O  0.96
N/C(O)=C1/COCSC1  1.11
C=C1COCSC1(N)O  1.18

---

C[C@@H]1CC=C[C@]1(C)F  0.00
C[C@H]1C=CC[C@@]1(C)F  0.01
C=CCC(C)(F)C=C  0.92